Calculated reaction path (gas phase, electronic energies; ±0.6 kcal/mol)

C/C=C/C(C)C[SiH2]NC → C[C@H]1C[SiH2]N(C)[C@@H](C)C1

Reactant (Å):
C -0.65 2.76 -1.25
C -0.06 1.40 -1.38
C 0.88 0.90 -0.58
C 1.47 -0.48 -0.68
C 2.97 -0.39 -0.93
C 1.18 -1.30 0.58
Si -0.61 -1.76 0.89
N -1.47 -0.44 1.54
C -2.91 -0.42 1.74
H -0.55 3.33 -2.18
H -1.72 2.70 -1.03
H -0.17 3.32 -0.45
H -0.44 0.77 -2.18
H 1.26 1.52 0.23
H 1.00 -0.97 -1.54
H 3.41 -1.39 -1.03
H 3.47 0.11 -0.10
H 3.19 0.17 -1.84
H 1.74 -2.24 0.53
H 1.57 -0.77 1.46
H -0.63 -2.96 1.77
H -1.27 -2.17 -0.38
H -0.97 0.28 2.02
H -3.21 -0.72 2.75
H -3.32 0.57 1.53
H -3.38 -1.12 1.04

Transition state (Å), 58 kcal/mol above it:
C -1.42 1.97 -0.80
C -0.67 0.67 -0.61
C 0.78 0.86 -0.26
C 1.64 -0.35 -0.58
C 3.12 -0.03 -0.44
C 1.30 -1.55 0.34
Si -0.53 -1.74 0.60
N -1.12 -0.05 0.69
C -2.47 0.17 1.22
H -1.06 2.43 -1.72
H -2.50 1.83 -0.89
H -1.21 2.65 0.02
H -0.89 -0.02 -1.44
H 1.19 1.77 -0.71
H 1.47 -0.69 -1.61
H 3.75 -0.90 -0.64
H 3.33 0.32 0.58
H 3.41 0.77 -1.13
H 1.75 -2.48 -0.02
H 1.72 -1.35 1.33
H -0.90 -2.37 1.88
H -1.27 -2.40 -0.49
H -0.19 0.52 1.12
H -2.60 -0.40 2.14
H -2.63 1.22 1.43
H -3.22 -0.16 0.50

Product (Å), at -16 kcal/mol:
C -1.28 2.20 -0.15
C -0.72 0.80 -0.38
C 0.80 0.86 -0.32
C 1.55 -0.45 -0.54
C 3.04 -0.20 -0.72
C 1.29 -1.43 0.62
Si -0.54 -1.71 0.75
N -1.27 -0.15 0.60
C -2.72 -0.15 0.68
H -0.80 2.90 -0.83
H -2.35 2.25 -0.33
H -1.08 2.52 0.87
H -1.01 0.48 -1.40
H 1.12 1.58 -1.08
H 1.17 -0.90 -1.47
H 3.58 -1.13 -0.89
H 3.45 0.27 0.17
H 3.23 0.46 -1.57
H 1.82 -2.37 0.45
H 1.68 -0.99 1.54
H -0.99 -2.30 2.03
H -0.96 -2.64 -0.34
H 1.10 1.27 0.65
H -3.05 -0.97 1.31
H -3.09 0.77 1.13
H -3.19 -0.27 -0.30

Changing bonds at start, saddle and product (Å; atoms numbered as listed): N8-H23 1.00, 1.17, 2.76; C2-N8 3.73, 1.55, 1.47; C3-H23 3.25, 1.72, 1.10